Calculated reactions, lowest barriers found (gas phase, electronic energies; products apart; closed-shell steps only; from a machine-learned potential)

N=COCC(=O)N=O
* N=CO/C=C(\O)N=O, energy change -3.2 ± 2.1 kcal/mol, Ea = 34.7 ± 2.1 kcal/mol
* N=CO/C=C(\[O-])[NH+]=O, energy change 16.8 ± 2.1 kcal/mol, Ea = 55.6 ± 2.1 kcal/mol
* N=C1OCC(N=O)O1, energy change -9.6 ± 2.1 kcal/mol, Ea = 79.0 ± 2.1 kcal/mol

---

CC1=C(C)NC(=S)CC1
* CC1=C(C)N=C(S)CC1, energy change 11.5 ± 0.6 kcal/mol, Ea = 37.6 ± 0.7 kcal/mol
* CC1=CCC([S-])[NH+]=C1C, energy change 34.4 ± 0.7 kcal/mol, Ea = 64.4 ± 0.7 kcal/mol
* C[C-]1[NH+]=C2CCC1(C)S2, energy change 63.7 ± 0.6 kcal/mol, Ea = 73.1 ± 0.7 kcal/mol
* CC1=NC(=S)CCC1C, energy change 11.2 ± 0.6 kcal/mol, Ea = 81.5 ± 0.7 kcal/mol
* C=C=C(C)CCC(=N)S, energy change 44.3 ± 0.6 kcal/mol, Ea = 82.9 ± 0.6 kcal/mol
* C=C1CCC([S-])[NH+]=C1C, energy change 34.5 ± 0.7 kcal/mol, Ea = 87.5 ± 0.6 kcal/mol
* [CH2-]C1=C(C)CCC(=S)[NH2+]1, energy change 78.1 ± 2.2 kcal/mol, Ea = 89.1 ± 0.6 kcal/mol

---

C1OC[C@H]2CC[C@H]2O1
* C1=C\OCOCCC/1, energy change -0.8 ± 0.3 kcal/mol, Ea = 67.1 ± 2.0 kcal/mol
* C1=COCOC1.C=C, energy change 21.1 ± 0.3 kcal/mol, Ea = 69.9 ± 2.0 kcal/mol
* C=C1COCOC1C, energy change -4.6 ± 0.3 kcal/mol, Ea = 99.6 ± 2.0 kcal/mol
* C=C1OCOCC1C, energy change -6.6 ± 0.3 kcal/mol, Ea = 103.3 ± 2.0 kcal/mol

---

C/C(O)=C(\O)C(C)(C)C
* CC(=O)C(O)C(C)(C)C, energy change -16.5 ± 0.4 kcal/mol, Ea = 58.2 ± 0.4 kcal/mol
* C.CC(=O)C(O)=C(C)C, energy change -2.4 ± 0.4 kcal/mol, Ea = 60.4 ± 0.4 kcal/mol
* C=C(O)C(=O)C(C)(C)C.[H][H], energy change 15.5 ± 0.4 kcal/mol, Ea = 62.1 ± 0.4 kcal/mol
* CC(O)C(=O)C(C)(C)C, energy change -15.8 ± 0.4 kcal/mol, Ea = 64.2 ± 0.4 kcal/mol
* C.CC(C)(C)C(O)=C=O, energy change 21.1 ± 0.4 kcal/mol, Ea = 89.5 ± 0.4 kcal/mol

---

CC(C)=C=N[C@H]1C[C@@H]1O
* CC(C)C#N.OC1C=C1, energy change 14.6 ± 0.6 kcal/mol, Ea = 50.1 ± 0.7 kcal/mol
* CC(C)(C#N)C/C=C/O, energy change -41.6 ± 0.6 kcal/mol, Ea = 50.2 ± 0.6 kcal/mol
* CC(C)=C/N=C/CC=O, energy change -29.8 ± 0.6 kcal/mol, Ea = 57.0 ± 0.6 kcal/mol
* CC(C)=C=NCCC=O, energy change -18.4 ± 0.6 kcal/mol, Ea = 58.2 ± 2.1 kcal/mol
* CC(C)=C=NC(C)C=O, energy change -18.7 ± 0.6 kcal/mol, Ea = 71.4 ± 0.7 kcal/mol
* CC(C)=C=NC1=CC1.O, energy change 38.2 ± 0.6 kcal/mol, Ea = 85.3 ± 0.7 kcal/mol

---

C#CS[C@](C)(O)[C@@](C)(N)F
* C=C=S.CC(=O)C(C)(N)F, energy change -3.8 ± 0.7 kcal/mol, Ea = 26.8 ± 0.7 kcal/mol
* C=C(O)C(C)(N)F.C=C=S, energy change 5.3 ± 0.7 kcal/mol, Ea = 40.4 ± 0.7 kcal/mol
* C#CS.CC(=O)C(C)(N)F, energy change 12.0 ± 0.7 kcal/mol, Ea = 43.1 ± 0.7 kcal/mol
* C[C@@]1(F)NC[C]S[C@]1(C)O, energy change 10.4 ± 0.7 kcal/mol, Ea = 66.9 ± 0.7 kcal/mol
* C#CSC(=C)C(C)(N)F.O, energy change 14.6 ± 0.7 kcal/mol, Ea = 69.9 ± 0.7 kcal/mol